Partners for [SiH3]C1CO1: lowest calculated barriers found (gas phase, no zero-point energy; reactants and products apart; from a machine-learned potential)

barrier and reaction energy in kJ/mol
cyclopentadiene → C1=C[C@H]([SiH2][C@H]2CO2)CC1   116 ± 3   -110 ± 3
hydrogen chloride → OCC([SiH3])Cl   127 ± 2   -136 ± 1
acetic acid → C[C@H](O)O[SiH2][C@H]1CO1   152 ± 3   -124 ± 2
hydroxylamine → NO[SiH2]C1CO1.[H][H]   155 ± 2   -71 ± 2
pyridine → C1=C[C@H]([SiH2][C@@H]2CO2)C=NC1   171 ± 3   4 ± 3